Calculated start, saddle point and product (gas phase, electronic energies; machine-learned potential, ±2 kJ/mol)

CCOCCN1CN1 → [CH2-]/[NH+]=N\CCOCC (ring opening)

Start (Å)
C 1.8 -1.1 -1.6
C 0.5 -0.3 -1.7
O 0.6 1.0 -1.1
C 1.0 1.0 0.2
C 0.1 0.3 1.2
N -1.3 1.0 1.2
C -2.3 0.1 1.7
N -2.2 0.2 0.3
H 1.7 -2.0 -2.2
H 2.6 -0.5 -2.1
H 2.0 -1.4 -0.6
H 0.2 -0.1 -2.7
H -0.3 -0.9 -1.2
H 2.0 0.6 0.3
H 1.0 2.1 0.5
H 0.5 0.5 2.2
H -0.0 -0.7 1.0
H -3.1 0.6 2.2
H -2.0 -0.8 2.1
H -2.8 0.9 -0.1

Saddle point (Å), 200 kJ/mol above the start
C 1.9 -1.0 -1.6
C 0.6 -0.3 -1.8
O 0.7 1.0 -1.2
C 1.0 1.1 0.2
C -0.1 0.5 1.1
N -1.3 1.1 0.9
C -2.6 -0.3 1.8
N -2.3 0.2 0.5
H 1.9 -2.0 -2.2
H 2.8 -0.4 -2.0
H 2.2 -1.3 -0.6
H 0.4 -0.1 -2.8
H -0.2 -0.9 -1.3
H 2.0 0.7 0.4
H 1.0 2.2 0.4
H 0.3 0.6 2.1
H -0.1 -0.6 0.9
H -2.6 0.4 2.7
H -2.5 -1.3 2.0
H -3.1 0.7 0.1

Product (Å), 17 kJ/mol from the start
C 2.2 -0.9 -1.3
C 0.9 -0.2 -1.8
O 0.8 1.1 -1.3
C 0.8 1.3 0.1
C -0.3 0.5 0.8
N -1.6 0.9 0.3
C -2.5 -0.7 1.8
N -2.5 0.2 0.9
H 2.3 -1.8 -1.8
H 3.1 -0.3 -1.6
H 2.2 -1.0 -0.2
H 0.9 -0.1 -2.9
H 0.1 -0.8 -1.5
H 1.7 1.1 0.5
H 0.6 2.4 0.2
H -0.2 0.8 1.8
H -0.1 -0.5 0.7
H -1.6 -1.0 2.3
H -3.4 -1.1 2.2
H -3.5 0.4 0.5

Changing bonds at start, saddle and product (Å; atoms numbered as listed): N6–C7 1.43, 2.09, 2.41


C/C=C\C(=N)COC → C=C/C=C(\N)COC ([1,5] hydrogen shift)

Start (Å)
C -2.7 0.4 1.7
C -2.5 -0.4 0.5
C -1.4 -0.4 -0.3
C -0.1 0.2 0.0
N -0.0 1.2 0.8
C 1.0 -0.3 -0.8
O 2.2 0.3 -0.5
C 3.3 -0.2 -1.1
H -1.8 0.5 2.3
H -3.5 0.0 2.3
H -3.0 1.5 1.5
H -3.4 -0.9 0.1
H -1.4 -1.1 -1.1
H 1.0 1.5 0.9
H 0.8 -0.3 -1.8
H 1.1 -1.4 -0.5
H 3.5 -1.2 -0.9
H 4.2 0.4 -0.8
H 3.2 -0.1 -2.2

Saddle point (Å), 125 kJ/mol above the start
C -2.6 0.5 1.6
C -2.6 -0.4 0.5
C -1.5 -0.4 -0.4
C -0.3 0.2 -0.1
N -0.2 1.0 0.9
C 0.9 -0.3 -0.8
O 2.1 0.4 -0.4
C 3.2 -0.1 -1.0
H -1.2 0.7 1.7
H -3.3 0.2 2.4
H -2.6 1.5 1.4
H -3.3 -1.2 0.4
H -1.5 -1.1 -1.3
H 0.8 1.1 1.2
H 0.8 -0.2 -1.9
H 1.1 -1.4 -0.6
H 3.4 -1.1 -0.8
H 4.1 0.5 -0.6
H 3.2 0.0 -2.1

Product (Å), 11 kJ/mol from the start
C -3.0 0.5 1.4
C -2.6 -0.5 0.6
C -1.4 -0.7 -0.1
C -0.2 -0.0 0.1
N -0.0 0.9 1.1
C 0.9 -0.4 -0.8
O 2.1 0.4 -0.4
C 3.2 0.1 -1.2
H -0.6 0.8 1.9
H -4.0 0.4 1.9
H -2.5 1.4 1.5
H -3.3 -1.4 0.5
H -1.4 -1.4 -1.0
H 1.0 1.0 1.3
H 0.7 -0.2 -1.8
H 1.2 -1.4 -0.7
H 3.5 -0.9 -1.0
H 4.0 0.8 -0.9
H 3.0 0.3 -2.2

Changing bonds at start, saddle and product (Å; atoms numbered as listed): C1–H9 1.09, 1.39, 2.48; N5–H9 2.44, 1.31, 1.01